Easiest reactions found, calculated (gas phase, no zero-point energy; products apart; closed-shell steps only; from a machine-learned potential)

From CC(=C=O)/N=C(/C)O
  CC(=O)N1C(=O)C1C   barrier 1.12 ± 0.02 eV   energy change -0.03 ± 0.02 eV
  CC(=O)/N=C(/C)C=O   barrier 1.29 ± 0.03 eV   energy change -0.50 ± 0.02 eV
  Cc1nc(C)c(O)o1   barrier 2.01 ± 0.03 eV   energy change -0.94 ± 0.03 eV
  CC(=O)N1C(C)=C1O   barrier 2.26 ± 0.03 eV   energy change +1.92 ± 0.03 eV
From BrC1=NOCSCN1
  N=C(Br)NCSC=O   barrier 2.00 ± 0.09 eV   energy change -2.15 ± 0.02 eV
  Br.C1=NCSCON=1   barrier 2.33 ± 0.02 eV   energy change +1.69 ± 0.03 eV
  C=N/C(Br)=N\OCS   barrier 2.55 ± 0.03 eV   energy change +0.66 ± 0.02 eV
  BrC1=NOCS1.C=N   barrier 2.77 ± 0.03 eV   energy change +0.93 ± 0.02 eV
From CCSC(C#N)CC
  CC=S.CCC=C=N   barrier 2.41 ± 0.03 eV   energy change +2.04 ± 0.02 eV
  C=C.CCSC=C=N   barrier 3.07 ± 0.03 eV   energy change +2.25 ± 0.02 eV
  CCSC(=C=N)CC   barrier 3.89 ± 0.02 eV   energy change +1.06 ± 0.02 eV
  CCC1SCCC1=N   barrier 4.14 ± 0.03 eV   energy change -0.08 ± 0.02 eV
From CC(=C=C(F)Cl)C(C)O
  CC#CC(F)Cl.CC=O   barrier 1.95 ± 0.03 eV   energy change +0.52 ± 0.03 eV
  C/C(O)=C(/C)C#CF.Cl   barrier 2.45 ± 0.03 eV   energy change +0.96 ± 0.03 eV
  C=CO.CC#CC(F)Cl   barrier 2.51 ± 0.03 eV   energy change +0.92 ± 0.03 eV
  C=C(C#CF)C(C)O.Cl   barrier 2.57 ± 0.03 eV   energy change +1.29 ± 0.03 eV
  C=C(C#CCl)C(C)O.F   barrier 3.08 ± 0.03 eV   energy change +0.59 ± 0.03 eV
  CC1=C[C@](F)(Cl)O[C@H]1C   barrier 3.32 ± 0.03 eV   energy change -1.73 ± 0.03 eV
  CC1=C([C@H](F)Cl)O[C@H]1C   barrier 3.34 ± 0.03 eV   energy change -0.26 ± 0.03 eV
  CC1=C[C@](F)(Cl)O[C@@H]1C   barrier 3.48 ± 0.03 eV   energy change -1.73 ± 0.03 eV
  CC=C=C(F)Cl.CC=O   barrier 3.79 ± 0.03 eV   energy change +0.70 ± 0.03 eV
  C.CC(=C=C(F)Cl)C=O   barrier 4.01 ± 0.03 eV   energy change +0.45 ± 0.03 eV
From CCCC(C)[SiH2]OC
  C/C=C/CC.CO[SiH3]   barrier 3.05 ± 0.02 eV   energy change +1.26 ± 0.02 eV
  C.CCCC(C)[SiH]=O   barrier 3.86 ± 0.02 eV   energy change +0.69 ± 0.02 eV
From C=C/C(=N\CO)OC
  C/C=C(\N=C\O)OC   barrier 1.48 ± 0.03 eV   energy change -0.10 ± 0.02 eV
  C=CC(=N)OC.C=O   barrier 1.97 ± 0.02 eV   energy change +0.62 ± 0.02 eV
  C=N/C(=C\CO)OC   barrier 2.07 ± 0.03 eV   energy change +0.46 ± 0.02 eV
  C=CC(=O)N(C)CO   barrier 2.35 ± 0.02 eV   energy change -0.82 ± 0.02 eV
  COC1=NCOC1C   barrier 2.46 ± 0.03 eV   energy change -0.64 ± 0.02 eV
  C=C=C(N=C)OC.O   barrier 2.93 ± 0.02 eV   energy change +1.66 ± 0.02 eV